Loss of hydrogen bromide, calculated (electronic energies, gas phase; products apart)

(reaction energy, barrier; eV)
- FCC1(Br)CCO1 → Br.F/C=C1\CCO1: 1.17 ± 0.02, 1.77 ± 0.02
- C[C@]1(C=S)SCN[C@]1(Br)C#N → Br.CC1(C=S)SCN=C1C#N: 0.32 ± 0.04, 0.94 ± 0.03
- C[C@H]1O[C@@](C)(Br)[C@H]1P → Br.C=CC(P)C(C)=O: 0.21 ± 0.03, 1.95 ± 0.03
- CC(C)(Br)C1(O)C=CO1 → Br.C=C(C)C1(O)C=CO1: 0.99 ± 0.03, 2.19 ± 0.03
- [BH3-][NH2+]CBr → BNC.Br: -0.65 ± 0.01, 1.40 ± 0.01
- O=C(CO)/N=C\Br → Br.[C-]#[N+]C(=O)CO: 1.12 ± 0.02, 1.80 ± 0.02